Isomers, calculated energies in kcal/mol (gas phase, electronic energies; best shapes found; machine-learned potential, ±0.6 kcal/mol)

CN1NC(O)(S)C(=N)N1C < CN(N)N(C)C(=N)C(=O)S < CN(N)N(C)C1=NC1(O)S
0.0, 1.8, 35.7

C=CC(=C)/N=C\N < CCC=C=NC=N < CC1C/C1=N\C=N < CC1C=C1/N=C\N
0.0, 13.7, 23.3, 33.2

CNC1CCN=C1Cl < CC/N=C(Cl)\C=N\C < CN[C@@]12CCN1[C@H]2Cl < CNC1CC=[NH+][C-]1Cl < C[NH2+]C1CC=N[C-]1Cl
0.0, 13.7, 36.2, 39.3, 53.3

OC(=S)/N=C\C1C=NC=N1 < O=C1N=CC2CN(C=N2)S1 < [O-][N+]1=CN=CC1CN=C=S < S=C1N=CC2CN=CN2O1
0.0, 7.1, 35.2, 39.0

[O+]#CCc1ccccc1 < O=C[CH+]c1ccccc1 < [CH]O[CH+]c1ccccc1 < O=CC1[C+]2C=CC1C=C2
0.0, 20.7, 78.8, 92.1

C/C(=N/O)[C@@H]1S[C@@H]1N < CC(/C=C\N)=N/OS < CC(/C=C/N)=N\OS < C/C(=N/O)[C@@H]1N[C@@H]1S < C/C(=C/C(N)S)N=O < C/C(=C/C([NH3+])[S-])N=O < CC(/C=C\S)=N/ON
0.0, 15.8, 16.1, 16.3, 17.3, 33.3, 37.6

C=CC(=C)[SiH2]C < C[SiH2]C1=CCC1 < C[SiH2]C1C=CC1
0.0, 9.2, 11.6

Cl[CH+]c1ccccc1 < Cl[C@@H]1[CH+]C=C[C@H]2C=C21 < Cl[CH+][C@]12C=C[C@@H]1C=C2
0.0, 67.9, 78.2

C=CCC(O)CC(N)=O < N=C1CC(O)CCCO1 < CC(=N)OCCCC=O < C=CCC(O)CC(=N)O < CCCOC(=N)CC=O < NC1=CC(O)CCCO1 < C=C(N)OCCCC=O < CC(O)CCCOC#N < C=C(N)OCC/C=C/O
0.0, 11.3, 12.1, 13.6, 14.5, 17.7, 24.0, 26.6, 34.0

C#CB(O)NN=C < C#CB1NNCO1 < C#CB(O)/N=N/C < C=NNB1OC1=C < C#CCN1NB1O
0.0, 6.6, 22.3, 31.3, 35.8